Calculated reactions, lowest barriers found (gas phase, electronic energies; relative to the pair in contact; products in contact; ±0.7 kcal/mol)

# C=[N+]([O-])[O-].O=C/C=C\Cl
- O=C/C=C\C[N+](=O)[O-].[Cl-]: Ea = 7.7 kcal/mol, ΔE -36.2 kcal/mol